Calculated reactions (gas phase, electronic energies; reactants and products apart; closed-shell steps only)

C(C=[CH2:4])=[CH2:3].O=C(C[SiH3])[CH:2]=[CH2:1]>>O=C(C[SiH3])[CH:2]1[CH2:1][CH2:3]C=C[CH2:4]1
formed C1–C3, C2–C4
ΔE -43.6 ± 0.7 kcal/mol; barrier 16.9 ± 0.7 kcal/mol

C=C[CH:3]=[CH2:4].[SiH3]CC(C=[CH2:1])=[O:2]>>C=C[CH:3]1[O:2]C(C[SiH3])=C[CH2:1][CH2:4]1
formed C1–C4, O2–C3
ΔE -24.3 ± 0.7 kcal/mol; barrier 24.0 ± 0.7 kcal/mol

C=C[CH:4]=[CH2:3].[SiH3]CC(C=[CH2:1])=[O:2]>>C=C[CH:4]1[CH2:1]C=C(C[SiH3])[O:2][CH2:3]1
formed C1–C4, O2–C3
ΔE -23.3 ± 0.7 kcal/mol; barrier 27.9 ± 0.7 kcal/mol

C(C=[CH2:4])=[CH2:3].C=C[C:1](C[SiH3])=[O:2]>>C=C[C:1]1(C[SiH3])[O:2][CH2:3]C=C[CH2:4]1
formed C1–C4, O2–C3
ΔE -16.9 ± 0.7 kcal/mol; barrier 30.2 ± 0.7 kcal/mol

C=CC(=[O:1])[CH2:2][SiH3].C=C[CH:4]=[CH2:3]>>C=C/C([O:1][CH:4](C=C)[CH3:3])=[CH:2]/[SiH3]
broken C2–H5; formed O1–C4, H5–C3
ΔE -3.4 ± 0.7 kcal/mol; barrier 36.3 ± 0.7 kcal/mol

C=CC(=[O:1])[CH2:2][SiH3].C=C[CH:4]=[CH2:3]>>C=C/C([O:1][CH2:3][CH2:4]C=C)=[CH:2]/[SiH3]
broken C2–H5; formed O1–C3, H5–C4
ΔE -1.5 ± 0.7 kcal/mol; barrier 40.9 ± 0.7 kcal/mol

* * *

CCC(C)(O)C/C(C)=[C:1]1/[CH2:2][NH:3]1>>CCC(C)(O)CC(C)=[C:1]=[N:3][CH3:2]
broken C1–C2, N3–H4; formed C2–H4
ΔE -11.2 ± 0.8 kcal/mol; barrier 57.2 ± 0.8 kcal/mol

CCC(C)(O)C/[C:1](C)=[C:2]1/C[NH:3]1>>CC[C@@](C)(O)C[C@@:1]1(C)[C@H:2]2C[N:3]12
broken N3–H4; formed C1–N3, C2–H4
ΔE +9.4 ± 0.8 kcal/mol; barrier 66.3 ± 0.8 kcal/mol

CC[C:1](C)([OH:2])[CH2:3]/C(C)=C1/CN1>>CC(=C1CN1)[CH3:3].CC[C:1](C)=[O:2]
broken C1–C3, O2–H4; formed C3–H4
ΔE +10.6 ± 0.8 kcal/mol; barrier 84.8 ± 0.8 kcal/mol

C/C(C[C:2](O)([CH2:1]C)[CH3:3])=C1\CN1>>C/C(C/[C:2](O)=[CH:1]/C)=C1\CN1.[CH4:3]
broken C1–H4, C2–C3; formed C3–H4
ΔE +18.6 ± 0.8 kcal/mol; barrier 113.0 ± 0.8 kcal/mol

* * *

CC(=O)N/[CH:1]=C\C(C)=[O:2]>>CC(=O)N[CH:1]1C=C(C)[O:2]1
formed C1–O2
ΔE +32.8 ± 0.6 kcal/mol; barrier 56.6 ± 0.6 kcal/mol

* * *

CP(C)[CH3:3].NCC(C=[CH2:1])=[O:2]>>CP(C)[CH2:3][CH2:1]/C=C(/CN)[OH:2]
broken C3–H4; formed C1–C3, O2–H4
ΔE -13.8 ± 0.7 kcal/mol; barrier 51.8 ± 0.7 kcal/mol

C=C[C:1](CN)=[O:2].CP(C)[CH3:3]>>C=C[C:1](CN)([OH:2])[CH2:3]P(C)C
broken C3–H4; formed C1–C3, O2–H4
ΔE -7.4 ± 0.7 kcal/mol; barrier 78.2 ± 0.7 kcal/mol

C[P:4](C)[CH3:3].NCC(C=[CH2:1])=[O:2]>>C[P:4](C)[O:2]/C(=C\[CH2:1][CH3:3])CN
broken C3–P4; formed C1–C3, O2–P4
ΔE -19.7 ± 0.7 kcal/mol; barrier 84.8 ± 0.7 kcal/mol

* * *

CC(=[O:1])[N:2](C)[O:3][CH:4](C)N>>C/C([OH:1])=[N:2]\C.C[C:4](N)=[O:3]
broken N2–O3, C4–H5; formed O1–H5
ΔE -34.1 ± 0.6 kcal/mol; barrier 47.9 ± 0.7 kcal/mol

CC(=[O:1])[N:2](C)[O:3][CH:4](C)N>>C/C([OH:1])=[N:2]/C.C[C:4](N)=[O:3]
broken N2–O3, C4–H5; formed O1–H5
ΔE -32.8 ± 0.6 kcal/mol; barrier 52.6 ± 0.6 kcal/mol

CC(N)[O:3][N:2](C)C(=O)[CH3:1]>>CC(N)[OH:3].C[N:2]1C(=O)[CH2:1]1
broken C1–H4, N2–O3; formed C1–N2, O3–H4
ΔE +16.2 ± 0.6 kcal/mol; barrier 71.0 ± 0.6 kcal/mol

* * *

CC(=[S:1])[N:2]1CCC[CH:3]1[PH2:4]>>C/C([SH:1])=[N:2]\CCC[CH:3]=[PH:4]
broken N2–C3, P4–H5; formed S1–H5
ΔE +24.6 ± 0.6 kcal/mol; barrier 45.1 ± 0.6 kcal/mol

C[C:1](N1CCCC1[PH2:3])=[S:2]>>C[C@:1]1([SH:2])N2CCC[C@@H]2[PH:3]1
broken P3–H4; formed C1–P3, S2–H4
ΔE +22.6 ± 0.6 kcal/mol; barrier 55.9 ± 2.1 kcal/mol

PC1CCCN1C([CH3:1])=[S:2]>>PC1CCCN1C(=[CH2:1])[SH:2]
broken C1–H3; formed S2–H3
ΔE +21.9 ± 0.6 kcal/mol; barrier 59.5 ± 0.6 kcal/mol

CC(=S)N1CC[CH2:1][CH:2]1[PH2:3]>>CC(=S)N1CC[CH:1]=[CH:2]1.[PH3:3]
broken C1–H4, C2–P3; formed P3–H4
ΔE +21.6 ± 0.6 kcal/mol; barrier 62.6 ± 2.1 kcal/mol

C[C:1](N1CCCC1[PH2:3])=[S:2]>>C[C@@H:1]1N2CCC[C@H]2[PH:3][S:2]1
broken P3–H4; formed C1–H4, S2–P3
ΔE -7.8 ± 0.6 kcal/mol; barrier 63.1 ± 0.6 kcal/mol

CC(=S)N1CC[CH2:1][CH:2]1[PH2:3]>>CC(=S)N(CC[CH3:1])[CH:2]=[PH:3]
broken C1–C2, P3–H4; formed C1–H4
ΔE +12.2 ± 0.6 kcal/mol; barrier 93.1 ± 0.6 kcal/mol

* * *

C1=[CH:3]C[CH:4]=C1.CN(C)CC(=O)[CH:2]=[CH2:1]>>CN(C)CC(=O)[C@@H:2]1[CH2:1][C@@H:3]2C=C[C@H:4]1C2
formed C1–C3, C2–C4
ΔE -28.3 ± 0.9 kcal/mol; barrier 12.4 ± 0.9 kcal/mol

C1=C[CH:3]=[CH:4]C1.CN(C)CC(C=[CH2:1])=[O:2]>>CN(C)CC1=C[CH2:1][C@H:3]2C=CC[C@H:4]2[O:2]1
formed C1–C3, O2–C4
ΔE -22.4 ± 0.9 kcal/mol; barrier 26.7 ± 0.9 kcal/mol

C1=C[CH:4]=C[CH2:3]1.C=C[C:1](CN(C)C)=[O:2]>>C=C[CH:1](CN(C)C)[O:2][CH:4]1C=C[CH:3]=C1
broken C3–H5; formed C1–H5, O2–C4
ΔE +5.2 ± 0.9 kcal/mol; barrier 53.7 ± 1.0 kcal/mol

* * *

N#C[C:1](Cc1ccc(N)cc1)([OH:2])[F:3]>>N#C[C:1](Cc1ccc(N)cc1)=[O:2].[FH:3]
broken C1–F3, O2–H4; formed F3–H4
ΔE +9.3 ± 0.9 kcal/mol; barrier 46.5 ± 0.9 kcal/mol

N#C[C:1](F)([OH:2])[CH2:3]c1ccc(N)c[cH:4]1>>N#C[C:1](F)=[O:2].NC1=C[CH2:4]C(=[CH2:3])C=C1
broken C1–C3, O2–H5; formed C4–H5
ΔE +47.1 ± 0.9 kcal/mol; barrier 57.7 ± 0.9 kcal/mol

N#CC(F)(Cc1ccc(N)[cH:2][cH:3]1)[OH:1]>>N#C[C@]1(F)CC2=CC=C(N)[CH2:2][C@H:3]2[O:1]1
broken O1–H4; formed O1–C3, C2–H4
ΔE +23.7 ± 0.9 kcal/mol; barrier 67.4 ± 1.0 kcal/mol

N#CC(O)(F)Cc1ccc([NH2:1])[cH:2]c1>>N#CC(O)(F)CC1=C[CH2:2]C(=[NH:1])C=C1
broken N1–H3; formed C2–H3
ΔE +28.4 ± 0.9 kcal/mol; barrier 81.8 ± 0.9 kcal/mol

Nc1c[cH:4]c(CC(O)(F)[C:1]#[N:2])c[cH:3]1>>NC1=C[C@@H:4]2C3=C[C@H:3]1[N:2]=[C:1]2[C@](O)(F)C3
formed C1–C4, N2–C3
ΔE +77.7 ± 0.9 kcal/mol; barrier 82.8 ± 0.9 kcal/mol

N#C[C:1](F)([OH:2])[CH2:3]c1ccc(N)cc1>>N#C[C:1](F)=[O:2].Nc1ccc([CH3:3])cc1
broken C1–C3, O2–H4; formed C3–H4
ΔE +15.6 ± 0.9 kcal/mol; barrier 89.0 ± 0.9 kcal/mol

* * *

CC(=O)/C=C/[NH:1][C:2](C)=O.CC[OH:3]>>CC(=O)/C=C/[NH2:1].CC[O:3][C:2](C)=O
broken N1–C2, O3–H4; formed N1–H4, C2–O3
ΔE -3.0 ± 0.8 kcal/mol; barrier 46.2 ± 0.8 kcal/mol

CC(=O)N/[CH:1]=[CH:2]/C(C)=O.CC[OH:3]>>CC[O:3][CH:2](C(C)=O)[CH2:1]NC(C)=O
broken O3–H4; formed C1–H4, C2–O3
ΔE -11.7 ± 0.8 kcal/mol; barrier 65.2 ± 0.8 kcal/mol

* * *

CC(=O)N/[CH:1]=C/C(C)=[O:2].[CH:3]#[N:4]>>CC(=O)N[CH:1]1C=C(C)[O:2][CH:3]=[N:4]1
formed C1–N4, O2–C3
ΔE -12.1 ± 0.8 kcal/mol; barrier 26.6 ± 0.8 kcal/mol

CC(=O)/[CH:1]=C/[NH:2]C(C)=O.[CH:3]#[N:4]>>CC(=O)[CH:1](/C=[N:2]/C(C)=O)[CH:3]=[NH:4]
broken N2–H5; formed C1–C3, H5–N4
ΔE +3.7 ± 0.8 kcal/mol; barrier 32.7 ± 0.8 kcal/mol

CC(=O)N/C=C/C(=O)[CH3:1].[CH:2]#[N:3]>>CC(=O)N/C=C/C(=O)[CH2:1][CH:2]=[NH:3]
broken C1–H4; formed C1–C2, H4–N3
ΔE -6.2 ± 0.8 kcal/mol; barrier 87.2 ± 0.9 kcal/mol

* * *

CC(=O)/[CH:1]=C/C=[O:2].[CH2:3]=[PH:4]>>CC(=O)[CH:1]1C=C[O:2][PH:4][CH2:3]1
formed C1–C3, O2–P4
ΔE -43.9 ± 0.6 kcal/mol; barrier 12.2 ± 0.6 kcal/mol

* * *

CC(=O)/[CH:2]=[CH:1]\OC(F)(F)F.CC[OH:3]>>CC[O:3][CH:1](OC(F)(F)F)[CH2:2]C(C)=O
broken O3–H4; formed C1–O3, C2–H4
ΔE -24.4 ± 0.9 kcal/mol; barrier 46.9 ± 0.9 kcal/mol